Loss of methylamine, calculated (electronic energies, gas phase; products apart; closed-shell steps only; machine-learned potential)

(barrier, reaction energy; eV)
CN/N=C/C(C)(C)NN → CC(C)(C#N)NN.CN: 2.58 ± 0.03, -0.64 ± 0.03
CNCNC1=CC1 → C=NC1=CC1.CN: 2.16 ± 0.02, 0.95 ± 0.02
CNOC(S)C=O → CN.O=CC(=O)S: 1.99 ± 0.02, -1.43 ± 0.02
NC/C(O)=N\CO → CN.O=C=NCO: 3.72 ± 0.02, 0.27 ± 0.02
CNCC1C=NCN(O)C1 → C=C1C=NCN(O)C1.CN: 2.54 ± 0.03, 0.64 ± 0.03
COC(N)(C(C)=O)C(C)C → CC(=O)C(=O)C(C)C.CN: 3.44 ± 0.03, 0.40 ± 0.03
CNC(O)[SiH3] → CN.O=C[SiH3]: 1.69 ± 0.02, 0.75 ± 0.02
CNN(CN=O)[SiH](C)C → CN.C[SiH](C)/N=C\N=O: 2.11 ± 0.03, -0.08 ± 0.09